Lowest calculated barriers found (gas phase, electronic energies; products apart; closed-shell steps only)

From O=C1CC(O)N=N1
  C=CO.N#N.[C-]#[O+]   activation energy 25.8 ± 0.5 kcal/mol   reaction energy -29.2 ± 0.5 kcal/mol
  N=NC(=O)CC=O   activation energy 46.2 ± 0.5 kcal/mol   reaction energy 14.0 ± 0.5 kcal/mol
  [O-]C1=N[NH+]=C(O)C1   activation energy 55.4 ± 0.5 kcal/mol   reaction energy 6.8 ± 0.5 kcal/mol  ([1,2] hydrogen shift)
  C=C(O)/N=N\C=O   activation energy 57.7 ± 0.5 kcal/mol   reaction energy 28.1 ± 0.5 kcal/mol
  OC1=CC(O)N=N1   activation energy 81.2 ± 0.5 kcal/mol   reaction energy 11.1 ± 0.5 kcal/mol  ([1,3] hydrogen shift)
  O=C1CC2ON2N1   activation energy 82.5 ± 0.5 kcal/mol   reaction energy 25.5 ± 0.5 kcal/mol


From NOCCC1([SiH3])NN1
  [NH-]/[NH+]=C(/[SiH3])CCON   activation energy 45.4 ± 0.6 kcal/mol   reaction energy -0.7 ± 0.6 kcal/mol  (ring opening)
  [SiH3]NOCCC1NN1   activation energy 58.6 ± 0.6 kcal/mol   reaction energy -9.7 ± 0.6 kcal/mol
  C1CC2(NN2)[SiH2]O1.N   activation energy 64.4 ± 2.1 kcal/mol   reaction energy -63.5 ± 0.6 kcal/mol  (loss of ammonia)
  NN/C([SiH3])=C\CON   activation energy 69.6 ± 0.6 kcal/mol   reaction energy -7.6 ± 0.6 kcal/mol


From CC(=O)ONCCCl
  CC(=O)O.N=CCCl   activation energy 44.5 ± 0.6 kcal/mol   reaction energy -22.4 ± 0.6 kcal/mol  (loss of acetic acid)
  C=CNOC(C)=O.Cl   activation energy 64.0 ± 0.6 kcal/mol   reaction energy 16.9 ± 0.6 kcal/mol  (loss of hydrogen chloride)


From C=C[C@H](O)[C@](C)(C[SiH3])[SiH2][SiH3]
  C=CC([SiH2][SiH3])C(=C)C.O[SiH3]   activation energy 53.1 ± 0.7 kcal/mol   reaction energy -10.8 ± 0.7 kcal/mol
  C/C=C\O.C=C(C[SiH3])[SiH2][SiH3]   activation energy 54.9 ± 0.7 kcal/mol   reaction energy 18.3 ± 0.7 kcal/mol
  C/C(C[SiH3])=[SiH]/[SiH3].C/C=C/O   activation energy 62.5 ± 0.7 kcal/mol   reaction energy 33.2 ± 0.7 kcal/mol
  C=C=CC(C)(C[SiH3])[SiH2][SiH3].O   activation energy 80.6 ± 0.7 kcal/mol   reaction energy 22.5 ± 0.7 kcal/mol  (loss of water)
  O[C@H]1CCC[C@@]1(C[SiH3])[SiH2][SiH3]   activation energy 98.5 ± 0.7 kcal/mol   reaction energy -15.9 ± 0.7 kcal/mol